Easiest reactions found, calculated (gas phase, no zero-point energy; products apart; closed-shell steps only; ±0.6 kcal/mol)

reaction, reaction energy, barrier (kcal/mol)
[N-]=[N+]=NC(=O)CC(N)=O >> NC(=O)Cc1nnno1  13.9  19.4
[N-]=[N+]=NC(=O)CC(N)=O >> N#N.NC(=O)CN=C=O  -52.1  27.0
[N-]=[N+]=NC(=O)CC(N)=O >> N#N.[NH2+]=C1CC([O-])=NO1  13.4  36.9
[N-]=[N+]=NC(=O)CC(N)=O >> [N-]=[N+]=NC(=O)CC(=N)O  12.9  47.0
[N-]=[N+]=NC(=O)CC(N)=O >> C=C(O)N=[N+]=[N-].N=C=O  36.5  48.8
c1ccc(On2ccnn2)cc1 >> O=C1C=CC=C[C@@H]1[C@H]1C=NN=N1  -5.8  40.1
CC1SC=C1NCC#CCO >> C=C=C=CNC1=CSC1C.O  11.8  73.6